Computed reactions and their energies (gas phase, electronic energies; products apart; machine-learned potential)

reaction, reaction energy (kcal/mol)
O=C1CCC1C1CC1>>C=C.O=C=CC1CC1  28.2 ± 0.3
O=C1CCC1C1CC1>>OC1=C(C2CC2)CC1  12.0 ± 0.3
O=C1CCC1C1CC1>>O=C[C@@H]1C[C@@H]1C1CC1  7.0 ± 0.3
O=C1CCC1C1CC1>>O=C[C@@H]1C[C@H]1C1CC1  5.4 ± 0.3
O=C1CCC1C1CC1>>OC1=CCC1C1CC1  14.2 ± 0.3
N#CC1CCC1=O>>C=C.N#CC=C=O  26.7 ± 0.5
N#CC1CCC1=O>>C=C=O.C=CC#N  22.7 ± 0.5
N#CC1CCC1=O>>O=C1CCC=C=N1  29.3 ± 0.5
N#CC1CCC1=O>>N#CC1(C=O)CC1  4.4 ± 0.5
N#CC1CCC1=O>>N#CC1=C(O)CC1  7.1 ± 0.5
N#CC1CCC1=O>>N#C[C@@H]1C[C@H]1C=O  4.4 ± 0.5
N#CC1CCC1=O>>N#CC1CC=C1O  12.9 ± 0.5
CC(=O)C1CCC1=O>>C/C(O)=C/CC=C=O  13.4 ± 0.3
CC(=O)C1CCC1=O>>C=C=O.C=CC(C)=O  25.6 ± 0.3
CC(=O)C1CCC1=O>>C=C=O.OC1=CCC1  45.0 ± 0.3
CC(=O)C1CCC1=O>>C=C1O[C@@]2(O)CC[C@@H]12  29.2 ± 0.3
CC(=O)C1CCC1=O>>CC(=O)C1=C(O)CC1  5.9 ± 0.3
CC(=O)C1CCC1=O>>CC(=O)C1(C=O)CC1  5.7 ± 0.3
CC(=O)C1CCC1=O>>CC(=O)CCC=C=O  3.0 ± 0.3
O=C1CCC1[N+](=O)[O-]>>O=C1CCC=[N+]([O-])O1  -11.2 ± 0.6
O=C1CCC1[N+](=O)[O-]>>O=C=CC/C=[N+](/[O-])O  12.9 ± 0.6
O=C1CCC1[N+](=O)[O-]>>C=C.O=C=C[N+](=O)[O-]  29.8 ± 0.6
O=C1CCC1[N+](=O)[O-]>>O=C1C=CC1.O=NO  17.1 ± 0.6
O=C1CCC1[N+](=O)[O-]>>O=C1CC/C1=[N+](\[O-])O  6.8 ± 0.6
O=C1CCC1[N+](=O)[O-]>>O=C1ON2OCCC12  -12.3 ± 0.6
O=C1CCC1[N+](=O)[O-]>>O=NOC1CCC1=O  0.3 ± 0.6
C[Si](C)(C)C1CCC1=O>>C[Si](C)(C)OC1=CCC1  -7.9 ± 0.6
C[Si](C)(C)C1CCC1=O>>C=C=O.C=C[Si](C)(C)C  28.8 ± 0.7
C[Si](C)(C)C1CCC1=O>>C=C.C[Si](C)(C)C=C=O  20.7 ± 0.6
C[Si](C)(C)C1CCC1=O>>C[Si](C)(C)C1=C(O)CC1  13.3 ± 0.6
C[Si](C)(C)C1CCC1=O>>C[Si](C)(C)CCC=C=O  6.7 ± 0.6
C[Si](C)(C)C1CCC1=O>>CCC(=C=O)[Si](C)(C)C  -4.3 ± 0.6
CSC1CCC1=O>>C=S.OC1=CCC1  42.2 ± 0.5
CSC1CCC1=O>>C=C=O.C=CSC  23.9 ± 0.5
CSC1CCC1=O>>C=C.CSC=C=O  28.3 ± 0.5
CSC1CCC1=O>>CSC1=C(O)CC1  10.7 ± 0.5
CSC1CCC1=O>>CS[C@@H]1C[C@@H]1C=O  7.7 ± 0.5
CSC1CCC1=O>>CSC1CC=C1O  15.0 ± 0.5